Easiest reactions found, calculated (gas phase, no zero-point energy; products apart; from a machine-learned potential)

**Cl[C@H]1[C@@H]2[C@]3(Br)[C@@]14O[C@]234**

| product | barrier (kcal/mol) | reaction energy (kcal/mol) | kind |
|---|---|---|---|
| O=C1C(Br)=C=CC1Cl | 2.9 ± 0.6 | -74.2 ± 0.6 |  |

---

**CC1OCOC=C1CBr**

| product | barrier (kcal/mol) | reaction energy (kcal/mol) | kind |
|---|---|---|---|
| C/C=C(/C=O)CBr.C=O | 35.4 ± 0.6 | +17.9 ± 0.6 | retro-[4+2] cycloaddition |
| C[C@H]1O[C@H]2OC[C@]21CBr | 82.7 ± 0.7 | +22.6 ± 0.6 |  |
| CO/C(C)=C(\C=O)CBr | 84.0 ± 2.1 | +4.9 ± 0.6 |  |
| BrC[C@]12COCO[C@H]1C2 | 90.1 ± 2.1 | +14.5 ± 0.6 |  |

---

**C=C(CBC)CSC**

| product | barrier (kcal/mol) | reaction energy (kcal/mol) | kind |
|---|---|---|---|
| C=[S+][BH-](C)CC(=C)C | 43.7 ± 0.6 | +15.2 ± 0.6 |  |
| C=C(CSC)B(C)C | 59.2 ± 0.6 | -11.9 ± 0.6 |  |
| C=C=C.CBCSC | 59.3 ± 0.6 | +38.2 ± 0.6 |  |

---

**CC1CNC(O)=CSS1**

| product | barrier (kcal/mol) | reaction energy (kcal/mol) | kind |
|---|---|---|---|
| CC1C[NH2+]C([O-])=CSS1 | 34.0 ± 0.6 | +12.5 ± 0.6 | [1,3] hydrogen shift |
| CC1CNC(=O)CSS1 | 40.7 ± 0.6 | -20.0 ± 0.6 | [1,3] hydrogen shift |
| CC(S)C/N=C(/O)C=S | 48.2 ± 0.6 | +17.2 ± 0.6 |  |
| CC(=S)CNC1(O)CS1 | 54.1 ± 0.6 | +21.3 ± 0.6 |  |
| CC(S)CNC(=O)C=S | 59.2 ± 0.7 | -0.8 ± 0.6 |  |
| CC1CN=C=CSS1.O | 62.6 ± 0.7 | +31.6 ± 0.6 | loss of water |